Isomers, calculated energies in kcal/mol (gas phase, no zero-point energy; best shapes found; machine-learned potential, ±0.5 kcal/mol)

isomer,energy
CC(C)=C(S)C#N,0.0
CC1(C)SC1C#N,0.0
C[C@@H]1CS[C@H]1C#N,3.7
CC(C)(C#N)C=S,4.7
C=C(C)C(S)C#N,6.7
C=C(C)SC=C=N,30.5